Easiest reactions found, calculated (gas phase, no zero-point energy; reactants and products apart)

CC(O)N=C=NC(=O)CO
→ CC=O.N#CNC(=O)CO: Ea = 28.6 ± 0.7 kcal/mol, reaction energy 7.7 ± 0.7 kcal/mol
→ CC(O)O/C(CO)=N\C#N: Ea = 37.6 ± 0.7 kcal/mol, reaction energy 0.7 ± 0.7 kcal/mol
→ CC(O)NC1=NC(=O)CO1: Ea = 41.3 ± 0.7 kcal/mol, reaction energy -28.8 ± 0.7 kcal/mol
→ CC(O)/N=C1\NC(=O)CO1: Ea = 67.3 ± 0.7 kcal/mol, reaction energy -22.7 ± 0.7 kcal/mol

---

CC(C)/C(=C\F)N=S
→ CC(C)C1=NSC1F: Ea = 13.6 ± 2.1 kcal/mol, reaction energy -13.8 ± 2.1 kcal/mol
→ CC1C[SH]=N/C1=C/F: Ea = 51.6 ± 2.1 kcal/mol, reaction energy 9.3 ± 2.1 kcal/mol

---

C#CC(F)SC.[OH+]=C1[BH2-]C=C1
→ B/C(O)=C\[C@H]1C=C1[C@H](F)SC: Ea = 17.2 ± 0.8 kcal/mol, reaction energy -27.2 ± 0.8 kcal/mol

---

C=C(C)C1C=NSCN1
→ C=NC(/C=N\S)C(=C)C: Ea = 49.7 ± 0.6 kcal/mol, reaction energy 17.9 ± 0.6 kcal/mol
→ C=N.CC1=CC=NSC1: Ea = 57.4 ± 2.1 kcal/mol, reaction energy 12.8 ± 0.6 kcal/mol
→ C=NC(CN=S)C(=C)C: Ea = 70.5 ± 0.6 kcal/mol, reaction energy 34.2 ± 2.1 kcal/mol
→ C=C(C)C(C=N)NC=S: Ea = 73.2 ± 0.6 kcal/mol, reaction energy -10.2 ± 0.7 kcal/mol
→ C1=CNSCN1.C=C=C: Ea = 78.9 ± 0.6 kcal/mol, reaction energy 46.5 ± 0.6 kcal/mol

---

C=C[C@H]1CC[C@]1(C)Cl
→ C=C(Cl)CC/C=C/C: Ea = 51.9 ± 0.6 kcal/mol, reaction energy -1.2 ± 0.6 kcal/mol
→ C=CC1=C(C)CC1.Cl: Ea = 54.2 ± 0.6 kcal/mol, reaction energy 17.7 ± 0.6 kcal/mol
→ C=CC1CCC1=C.Cl: Ea = 54.6 ± 0.6 kcal/mol, reaction energy 24.0 ± 0.6 kcal/mol

---

CCC(COC)C(=N)F
→ CCC(C#N)COC.F: Ea = 48.1 ± 0.6 kcal/mol, reaction energy 3.4 ± 0.6 kcal/mol
→ CCC(=C=N)COC.F: Ea = 63.5 ± 0.6 kcal/mol, reaction energy 29.6 ± 0.6 kcal/mol
→ C.CCC(C=O)C(=N)F: Ea = 90.3 ± 2.1 kcal/mol, reaction energy 0.5 ± 0.6 kcal/mol
→ CC[C@H]1COC[C@]1(N)F: Ea = 90.8 ± 0.6 kcal/mol, reaction energy -11.4 ± 0.6 kcal/mol
→ C=O.CCC(C)C(=N)F: Ea = 91.3 ± 2.1 kcal/mol, reaction energy 7.8 ± 0.6 kcal/mol

---

O=C1C(F)=C(Cl)CC1O
→ O[C@]12O[C@H]1CC(Cl)=C2F: Ea = 52.2 ± 0.7 kcal/mol, reaction energy 25.5 ± 0.6 kcal/mol
→ C=C(Cl)/C(F)=C1/OC1O: Ea = 66.9 ± 0.6 kcal/mol, reaction energy 47.3 ± 0.6 kcal/mol
→ O=CC/C(Cl)=C(/F)[C]O: Ea = 68.0 ± 0.6 kcal/mol, reaction energy 61.5 ± 0.6 kcal/mol
→ O.O=C1C=CC(Cl)=C1F: Ea = 68.5 ± 0.7 kcal/mol, reaction energy 21.1 ± 0.6 kcal/mol
→ O=CC/C(Cl)=C/F.[C-]#[O+]: Ea = 73.0 ± 0.7 kcal/mol, reaction energy 17.0 ± 0.6 kcal/mol
→ O=C1[C@H]2C[C@@H](Cl)[C@]1(F)O2: Ea = 83.1 ± 0.7 kcal/mol, reaction energy 23.0 ± 0.7 kcal/mol
→ OC1=C(O)C(F)=C(Cl)C1: Ea = 84.4 ± 0.6 kcal/mol, reaction energy 11.3 ± 0.6 kcal/mol
→ O=C=C(F)C(Cl)CC=O: Ea = 85.7 ± 2.1 kcal/mol, reaction energy 29.0 ± 0.6 kcal/mol
→ C/C(Cl)=C(/F)C(=O)C=O: Ea = 94.0 ± 0.6 kcal/mol, reaction energy 17.0 ± 0.6 kcal/mol
→ OC1=C(F)C(Cl)=CC1O: Ea = 98.0 ± 0.7 kcal/mol, reaction energy 17.3 ± 0.6 kcal/mol

---

CCC(Br)/C(C)=C(/C#N)C=S
→ Br.C/C=C/C(C)=C(/C#N)C=S: Ea = 54.0 ± 2.1 kcal/mol, reaction energy 15.0 ± 0.8 kcal/mol
→ C=C(C(=C=N)C=S)C(Br)CC: Ea = 63.0 ± 0.8 kcal/mol, reaction energy 22.3 ± 0.8 kcal/mol
→ CC/C(Br)=C(/C)C(=C=N)C=S: Ea = 91.1 ± 0.8 kcal/mol, reaction energy 21.4 ± 0.8 kcal/mol